Isomers, calculated energies in eV (electronic energies, gas phase; best shapes found; from a machine-learned potential)

C=C/C=C\C1=NCCO1  0.00
C/C=C/C=C1/N=CCO1  0.06 ± 0.03
CC=C=CC1=NCCO1  0.55 ± 0.03
CC=C=CC(=O)/N=C\C  0.57 ± 0.03
CC#C/C=C1\NCCO1  0.84 ± 0.03
CC=C=C=C1NCCO1  1.54 ± 0.03
CC#CC=C=NCCO  1.80 ± 0.03

CCCC(C)(C)C(C=S)[SiH2]O  0.00
CC[C@@H]1OSC[C@@H]([SiH3])C1(C)C  1.80 ± 0.03
CC[C@H](O)C(C)(C)[C@H]([SiH3])C=S  1.95 ± 0.03

C[C@H](CC#N)C[C@@H](C)N  0.00
C[C@@H](N)[C@H]1N[C]C[C@H]1C  1.73 ± 0.03
C[C@@H]1C[C]NC[C@@H](N)C1  2.01 ± 0.03

C=C1[C@H](C#N)C[C@]1(C)O  0.00
C=C(N=C=CC)C(C)=O  0.55 ± 0.03
C=C1N=C=CCC1(C)O  1.62 ± 0.03
C[C@@]1(O)C=CC2=N[C@@]21C  1.94 ± 0.03
CC1=NC#CCC1(C)O  2.53 ± 0.03
C=C=[NH+]/[C-]=C\CC(C)=O  3.16 ± 0.03
C=C1[NH+]=C=CCC1(C)[O-]  3.78 ± 0.09

CC1=C(CN)B(N)S1  0.00
CC(=S)/C(BN)=C\N  0.01 ± 0.03
C/C(=C\CN)SB=N  0.91 ± 0.02
C/C([S-])=C1\C[NH2+]B1N  0.94 ± 0.03
C/C(S)=C(/B=N)CN  1.09 ± 0.02

CC(C)=C1CCCOC1C  0.00
C/C=C(/CCC=O)C(C)C  0.10 ± 0.02
C=C(C)/C(=C/C)CCCO  0.39 ± 0.02
C=C(C)/C(=C\C)CCCO  0.50 ± 0.02